Addition, calculated (gas phase, electronic energies; relative to separate molecules; closed-shell steps only)

reaction energy, barrier in kcal/mol
CC/C=C/OCl.S=C1CSNO1 → C/C=C\[C@@H](OCl)S[C@@H]1CSNO1: -12.7 ± 0.8, 30.1 ± 0.8
C=C[SiH2]C.O=C=C1COC1 → C=C[SiH](C)C1(C=O)COC1: -38.7 ± 0.7, 21.8 ± 0.7
C=C1CC[SiH2]1.CC(N)C(=N)N → C[C@@H](N)C(=N)N[C@]1(C)CC[SiH2]1: -19.0 ± 0.8, 58.4 ± 0.8
N=C=C(F)C=O.OC1CC1(Cl)Cl → N=C=C(F)[C@@H](O)O[C@@H]1CC1(Cl)Cl: -8.9 ± 0.8, 35.0 ± 0.8
C=CONC.CC(=O)CO → CNOCCO/C(C)=C/O: +3.6 ± 0.7, 48.2 ± 0.7
C=C[SiH3].O=NPSCO → OCS/P=N/OCC[SiH3]: -35.5 ± 2.1, 20.0 ± 2.1
CC(N)([SiH3])Cl.O=Cc1ccco1 → C[C@@]([SiH3])(Cl)N[C@H]1C=CO[C@@H]1C=O: +5.6 ± 0.8, 62.1 ± 0.8
CC(=O)CPBr.SCC12C=C1C2 → C[C@@H](CPBr)O[C@@H]1C2=C[C@@]21CS: +7.0 ± 0.8, 36.3 ± 0.8
C=CONC.CC(=O)CO → CNOC(C)OCC(C)=O: -21.8 ± 0.7, 40.2 ± 0.7
C#C/C(P)=C/C.[C-]#[N+]CC(=O)F → C#CC(=P)C(C)/C=N\CC(=O)F: -24.6 ± 0.9, 31.8 ± 0.8
NC1=CC=NC1.O=S1N=COO1 → N=C1CN=CC1C1NS(=O)OO1: -6.7 ± 0.9, 37.3 ± 0.8
C=CONC.CCSCNN → CCSCN(N)C(C)ONC: -24.5 ± 0.8, 53.2 ± 0.8
CC1=C(C=N)C1.OC1NC1=C=S → C[C@@H]1C[C@@]1(C=N)C(=S)C1=N[C@@H]1O: -56.2 ± 0.9, 18.1 ± 0.8
CC1(F)CC1.Cl/C=C\CCl → FC1(CC(CCl)CCl)CC1: -25.8 ± 0.7, 92.8 ± 0.8
NN1CC1=S.SCSC1=CC1 → NN1CC1SC1(SCS)C=C1: -19.9 ± 0.8, 24.5 ± 0.8